Computed reactions and their energies (electronic energies, gas phase; reactants and products apart; closed-shell steps only; machine-learned potential)

C#C[C:1]#CC=[S:2].CN1C=N[NH:3]1 → C#C[CH:1]=C=C[S:2][N:3]1N=CN1C (addition): broken N3–H4; formed C1–H4, S2–N3; ΔE -10.8 ± 0.8 kcal/mol


CO/C(=C1\[CH2:2][S:3]1)[SH:1] → COC(C(=[CH2:2])[SH:3])=[S:1] (rearrangement): broken S1–H4, C2–S3; formed S3–H4; ΔE -24.6 ± 0.5 kcal/mol

CO/C(S)=C1\[CH2:1][S:2]1 → COC(=[SH+])C(=[CH2:1])[S-:2] (ring opening): broken C1–S2; ΔE 12.7 ± 2.1 kcal/mol

CO/C(=C1\C[S:2]1)[SH:1] → CO/C(=C1\C[SH+:2]1)[S-:1] ([1,4] hydrogen shift): broken S1–H3; formed S2–H3; ΔE 25.8 ± 0.5 kcal/mol

C[O:1]/[C:2](=C1\CS1)[SH:3] → C1SC1=[C:2]=[S:3].C[OH:1] (loss of methanol): broken O1–C2, S3–H4; formed O1–H4; ΔE 19.6 ± 0.5 kcal/mol

CO/C(S)=[C:1]1\[CH2:2][S:3]1 → COC(S)=[C:1]=[CH:2][SH:3] (rearrangement): broken C1–S3, C2–H4; formed S3–H4; ΔE 5.7 ± 0.5 kcal/mol


CCC(C)(N=N)[N:1]1C=C[O:2]1 → CCC(C)(N=N)/[N:1]=C/C=[O:2] (ring opening): broken N1–O2; ΔE -57.5 ± 0.7 kcal/mol

CC[C:1](C)(N=[NH:2])[N:3]1C=[CH:4]O1 → CC/[C:1](C)=N/[NH:2][CH:4]1C=[N:3]O1 ([3,3] sigmatropic shift): broken C1–N3; formed N2–C4; ΔE -18.0 ± 0.7 kcal/mol

CC[C:1](N=N)([CH3:2])[N:3]1C=[CH:4]O1 → C1=[N:3]O[CH2:4]1.CC[C:1](N=N)=[CH2:2] (fragmentation): broken C1–N3, C2–H5; formed C4–H5; ΔE 10.7 ± 0.7 kcal/mol

CCC(C)(N=N)N1O[CH:2]=[CH:1]1 → CCC(C)(N=N)N1O[CH2:2][C:1]1 ([1,2] hydrogen shift): broken C1–H3; formed C2–H3; ΔE 23.6 ± 0.7 kcal/mol

CCC(C)(N=N)N1O[CH:2]=[CH:1]1 → CCC(C)(N=N)N1O[C:2][CH2:1]1 ([1,2] hydrogen shift): broken C2–H3; formed C1–H3; ΔE 40.2 ± 0.7 kcal/mol


C=C(CC)[N:1](C=[NH:2])[CH2:3][CH3:4] → C=C(CC)/[N:1]=C/[NH2:2].[CH2:3]=[CH2:4] (loss of ethylene): broken N1–C3, C4–H5; formed N2–H5; ΔE 21.1 ± 0.6 kcal/mol

CCC(=[CH2:1])[N:2](C=N)[CH2:3][CH3:4] → CC/C([CH3:1])=[N:2]/C=N.[CH2:3]=[CH2:4] (loss of ethylene): broken N2–C3, C4–H5; formed C1–H5; ΔE 23.2 ± 0.6 kcal/mol

C=C(CC)[N:1](C=[NH:2])[CH2:3]C → C=C(CC)/[N:1]=C/[NH:2][CH2:3]C ([1,3] shift of a group): broken N1–C3; formed N2–C3; ΔE -0.7 ± 0.6 kcal/mol

CCC(=[CH2:1])[N:2](C=N)CC → CCC(=[CH-:1])[NH+:2](C=N)CC ([1,3] hydrogen shift): broken C1–H3; formed N2–H3; ΔE 82.3 ± 0.6 kcal/mol

C=C(CC)[N:1](C=N)[CH2:2][CH3:3] → C=C(CC)[NH:1]C=N.[CH2:2]=[CH2:3] (loss of ethylene): broken N1–C2, C3–H4; formed N1–H4; ΔE 22.5 ± 0.6 kcal/mol

CCN(C=[NH:3])[C:2](CC)=[CH2:1] → CCN1C=[N:3][C:2]1(CC)[CH3:1] (rearrangement): broken N3–H4; formed C1–H4, C2–N3; ΔE 11.7 ± 0.6 kcal/mol


CS[NH:1]C(Br)=[NH:2].O=CC[C:4](F)=[CH2:3] → CS/[N:1]=C(/Br)[NH:2][C:4](F)(CC=O)[CH3:3] (addition): broken N1–H5; formed N2–C4, H5–C3; ΔE -20.8 ± 0.8 kcal/mol


CO/C(C=[CH2:1])=C(\OC)[SH:2] → COC(/C(=C\[CH3:1])OC)=[S:2] ([1,5] hydrogen shift): broken S2–H3; formed C1–H3; ΔE -15.1 ± 0.6 kcal/mol

C=C/C(OC)=C(\[SH:1])[O:2]C → C=C/C(OC)=C(\[S-:1])[OH+:2]C ([1,3] hydrogen shift): broken S1–H3; formed O2–H3; ΔE 31.4 ± 0.6 kcal/mol

C=C/C(OC)=[C:1](\[SH:2])[O:3]C → C=CC(OC)=[C:1]=[S:2].C[OH:3] (loss of methanol): broken C1–O3, S2–H4; formed O3–H4; ΔE 21.3 ± 0.6 kcal/mol

CO/C(C=[CH2:1])=[C:2](/S)OC → COC1=C[CH2:1][C:2]1(S)OC (ring closure (ring of 4)): formed C1–C2; ΔE 2.6 ± 0.6 kcal/mol

C=C/[C:1](OC)=C(\S)[O:2][CH3:3] → C=C[C:1](OC)(C(S)=[O:2])[CH3:3] ([1,3] shift of a group): broken O2–C3; formed C1–C3; ΔE -26.9 ± 0.6 kcal/mol

CO/C(S)=[C:2](/C=[CH2:1])[O:3][CH3:4] → COC(S)=[C:2]=C[CH3:1].[O:3]=[CH2:4] (loss of formaldehyde): broken C2–O3, C4–H5; formed C1–H5; ΔE 24.1 ± 0.6 kcal/mol